Easiest reactions found, calculated (gas phase, electronic energies; reactants and products apart; closed-shell steps only; machine-learned potential)

product, barrier, reaction energy (eV)

Reactions of C[C@H](NO)[C@@H](F)CO
CC(=N)C(F)CO.O	2.69 ± 0.02	-1.16 ± 0.02  (loss of water)
CC(/C=C/O)NO.F	2.73 ± 0.02	0.53 ± 0.02  (loss of hydrogen fluoride)
C/C(=C\CO)NO.F	2.90 ± 0.02	0.58 ± 0.02  (loss of hydrogen fluoride)

* * *

Reactions of CC1=NCCC(Cl)=C1S
CC1=C(S)C(Cl)CC=N1	2.02 ± 0.03	0.05 ± 0.03  ([1,5] hydrogen shift)
C=N/C(C)=C(/S)C(=C)Cl	2.08 ± 0.03	1.21 ± 0.03  (ring opening)
CC1=C(S)C(Cl)=CCN1	2.29 ± 0.03	0.23 ± 0.03  ([1,5] hydrogen shift)
CC1=NCCC1=C=S.Cl	2.89 ± 0.03	0.77 ± 0.03  (loss of hydrogen chloride)
C[C@]12N=CC[C@@]1(Cl)[C@@H]2S	2.96 ± 0.03	0.66 ± 0.03
C[C-]1[NH+]=CCC(Cl)=C1S	3.00 ± 0.03	1.22 ± 0.03  ([1,2] hydrogen shift)
CC1=[NH+]CCC(Cl)=C1[S-]	3.54 ± 0.03	0.64 ± 0.03  ([1,4] hydrogen shift)

* * *

Reactions of OC1NC=C1Cl.[C-]#[N+]/N=C/C=C
[C-]#[N+]/N=C/[C@H](C)[C@@]1(Cl)C=N[C@H]1O	1.21 ± 0.04	-1.31 ± 0.04  (addition)
[C-]#[N+]/N=C/[C@H](C)[C@]1(Cl)C=N[C@H]1O	1.33 ± 0.04	-1.35 ± 0.04  (addition)
C=CC/N=N\[C]N1C=C(Cl)C1O	2.93 ± 0.04	0.16 ± 0.04  (addition)

* * *

Reactions of C=C=C(CCC)C(=O)OC
C#CC(=C=O)CCC.CO	2.94 ± 0.02	1.88 ± 0.02  (loss of methanol)